Isomers, calculated energies in kcal/mol (gas phase, electronic energies; best shapes found)

| isomer | energy |
|---|---|
| NCC#CC1=CNCOC1=O | 0.0 |
| O=C1OCNC=C1/C=C1\CN1 | 6.2 ± 0.8 |
| C=N/C=C(/C#CCN)C(=O)O | 9.2 ± 0.8 |
| NCC#CC(=C=O)CNC=O | 10.2 ± 0.8 |

| isomer | energy |
|---|---|
| O=C(O)CC(CO)B(O)O | 0.0 |
| OB(O)C1COC(O)(O)C1 | 10.2 ± 0.7 |
| OCC1CC(O)(O)OB1O | 14.3 ± 0.7 |
| OCC(C=C(O)O)B(O)O | 26.5 ± 0.7 |

| isomer | energy |
|---|---|
| CC1=CC(CO)CCC(=O)O1 | 0.0 |
| C/C=C1/OCC1CCC(=O)O | 10.5 ± 0.5 |
| CC#CC(CC)COC(=O)O | 10.7 ± 0.5 |
| CC#CC(CO)CCC(=O)O | 14.5 ± 0.5 |
| CC#C[C@H]1CCC(O)(O)[C@H]1O | 20.3 ± 0.5 |

| isomer | energy |
|---|---|
| C/C(Cl)=C(/C)C=N | 0.0 |
| C=C(Cl)/C(C)=C\N | 3.4 ± 0.5 |
| C[C@]1(C=N)C[C@@H]1Cl | 11.3 ± 0.5 |
| CC1=CNC1(C)Cl | 16.3 ± 0.5 |

| isomer | energy |
|---|---|
| CC1=C(O)CCCN=C1Cl | 0.0 |
| CC1=CCCC(O)N=C1Cl | 0.7 ± 0.7 |
| C[C@H]1C(Cl)=NC=CC[C@@H]1O | 4.3 ± 0.7 |
| C=C1C(Cl)=NCCCC1O | 7.8 ± 0.7 |
| CC1=C(Cl)N=CCCC1O | 7.9 ± 0.7 |
| C[C@]12O[C@H]1CCC=N[C@@H]2Cl | 20.0 ± 0.7 |

| isomer | energy |
|---|---|
| FC(F)(F)CC1CC=COC1 | 0.0 |
| C=C1CC(CC(F)(F)F)CO1 | 0.8 ± 0.8 |
| C#CCC(CO)CC(F)(F)F | 28.0 ± 0.8 |
| C#CCC(CO)C(F)(F)CF | 41.8 ± 0.8 |

| isomer | energy |
|---|---|
| O=CC1CCOCO1 | 0.0 |
| C[C@H]1OCO[C@@H]1C=O | 0.6 ± 0.3 |
| C=C[C@H]1OCO[C@@H]1O | 5.2 ± 0.3 |
| C=C[C@H]1OCO[C@H]1O | 6.2 ± 0.3 |
| C=CC(C=O)OCO | 12.6 ± 0.3 |

| isomer | energy |
|---|---|
| OCC1CC=N[SiH2]1 | 0.0 |
| N=C1CC([SiH3])CO1 | 8.0 ± 0.5 |
| N#CCC([SiH3])CO | 12.1 ± 0.5 |
| OCC1C/C1=N/[SiH3] | 39.4 ± 0.5 |

| isomer | energy |
|---|---|
| CSC(CO)Cc1ccc(Cl)cc1 | 0.0 |
| CS[C@H]1CC2=CCC(Cl)=C[C@H]2[C@@H]1O | 16.1 ± 0.9 |
| CS[C@H]1C[C@@H]2C=CC(Cl)=C[C@H]2[C@@H]1O | 21.4 ± 0.9 |
| CS[C@H]1CO[C@H]2C=C(Cl)C=C[C@@H]2C1 | 25.1 ± 0.9 |
| CS[C@H]1CO[C@]2(C=CC(Cl)=CC2)C1 | 26.0 ± 0.9 |

| isomer | energy |
|---|---|
| FC1(Br)C=CC[SiH2]1 | 0.0 |
| F[C@H](Br)[C@@H]1[C@H]2C[Si@@H]12 | 25.9 ± 0.5 |
| F/C(Br)=C\C1C[SiH2]1 | 32.9 ± 0.5 |
| F[C]/C=C/C[SiH2]Br | 33.5 ± 0.5 |
| C=[SiH]C/C=C(\F)Br | 35.6 ± 0.5 |
| F/C(Br)=C\CC=[SiH2] | 44.5 ± 0.5 |